Calculated start, saddle point and product (electronic energies, gas phase; machine-learned potential, ±1.9 kJ/mol)

C=C=C(F)C/C=C/C → C=CC(C)CC#CF ([3,3] sigmatropic shift)

17
reactant, positions in Å
C 2.244 1.658 -0.639
C 2.084 0.393 -0.351
C 1.872 -0.861 -0.053
F 2.888 -1.754 -0.134
C 0.589 -1.488 0.392
C -0.497 -0.485 0.626
C -1.641 -0.456 -0.056
C -2.730 0.543 0.163
H 2.095 2.025 -1.647
H 2.535 2.374 0.118
H 0.803 -2.047 1.307
H 0.278 -2.216 -0.359
H -0.313 0.259 1.394
H -1.805 -1.201 -0.828
H -3.661 0.050 0.449
H -2.934 1.102 -0.750
H -2.463 1.251 0.945

17
transition state, 177 kJ/mol above the reactant
C 0.708 0.947 -0.631
C 1.847 0.074 -0.540
C 1.980 -1.042 0.044
F 2.896 -1.930 0.351
C 0.334 -1.800 0.676
C -0.478 -0.691 0.860
C -0.710 0.169 -0.281
C -1.780 1.233 -0.113
H 0.543 1.342 -1.633
H 0.792 1.787 0.060
H 0.640 -2.376 1.540
H 0.206 -2.383 -0.229
H -0.599 -0.276 1.855
H -0.883 -0.429 -1.177
H -2.771 0.786 -0.056
H -1.772 1.931 -0.950
H -1.611 1.802 0.802

17
product, 70 kJ/mol relative to the reactant
C 0.783 0.946 -0.390
C 1.972 0.096 -0.452
C 2.919 -0.636 -0.497
F 3.945 -1.404 -0.543
C -0.637 -1.986 1.034
C -0.554 -0.658 0.984
C -0.526 0.148 -0.279
C -1.711 1.108 -0.332
H 0.743 1.576 -1.280
H 0.864 1.618 0.467
H -0.660 -2.514 1.976
H -0.681 -2.578 0.129
H -0.505 -0.090 1.910
H -0.578 -0.539 -1.127
H -2.652 0.563 -0.279
H -1.701 1.692 -1.252
H -1.677 1.803 0.509

Changing bonds at start, saddle and product (Å; atoms numbered as listed): C3–C5 1.49, 1.92, 4.10; C1–C7 4.46, 1.66, 1.54


CCCl.C[S-] → CCSC.[Cl-] (substitution at carbon)

13
reactant, positions in Å
C 0.488 -1.610 1.241
C -0.609 -0.662 0.834
Cl -2.094 -0.934 1.852
H 0.767 -1.458 2.283
H 0.177 -2.646 1.110
H 1.338 -1.392 0.594
H -0.326 0.374 0.969
H -0.910 -0.804 -0.197
C 0.235 1.768 -1.720
S 1.571 0.549 -1.469
H -0.734 1.284 -1.877
H 0.128 2.435 -0.859
H 0.427 2.396 -2.594

13
transition state, 39 kJ/mol above the reactant
C 0.685 -1.579 1.099
C -0.282 -0.558 0.570
Cl -1.990 -1.031 1.879
H 0.870 -1.400 2.156
H 0.261 -2.576 0.997
H 1.626 -1.530 0.557
H -0.241 0.456 0.915
H -0.845 -0.756 -0.320
C -0.014 1.743 -1.562
S 1.253 0.489 -1.209
H -0.988 1.280 -1.745
H -0.130 2.439 -0.727
H 0.251 2.324 -2.446

13
product, -116 kJ/mol relative to the reactant
C 0.829 -1.523 0.872
C 0.057 -0.416 0.184
Cl -2.528 -1.462 2.079
H 1.596 -1.113 1.532
H 0.114 -2.090 1.468
H 1.313 -2.181 0.149
H -0.461 0.191 0.923
H -0.706 -0.837 -0.469
C -0.050 1.837 -1.356
S 1.166 0.632 -0.798
H -0.822 1.355 -1.954
H -0.514 2.328 -0.502
H 0.464 2.579 -1.963

Changing bonds at start, saddle and product (Å; atoms numbered as listed): C2–Cl3 1.82, 2.20, 3.37; C2–S10 3.39, 2.57, 1.81